Hydrogen transfer between molecules, calculated reaction energy and barrier (gas phase, electronic energies; relative to separate molecules; products in contact; machine-learned potential)

reaction energy, barrier in kcal/mol
COPC(C)F.PC(=S)C1=CN1 → C[O+]=[PH]=C(C)F.P/C([S-])=C1/CN1: 5 ± 2, 26 ± 2
C=C(O)C(=S)Cl.FC1CNN1 → C/C(O)=C(\[S-])Cl.FC1C[NH+]=N1: 21 ± 2, 37 ± 2
COPC(C)F.PC(=S)C1=CN1 → C/[O+]=P/C(C)F.P/C([S-])=C1/CN1: -12 ± 2, 7 ± 1
CC1=NC1=N.CN=C=C(O)S → CC1=NC1=[NH2+].CN=C=C(O)[S-]: 3 ± 1, 5 ± 1
C=C/N=C\F.CN1NCC1S → CC=[N+]=CF.CN1NCC1[S-]: 40 ± 2, 42 ± 2